Calculated relative energies of isomers, kcal/mol (electronic energies, gas phase; best shapes found; ±0.6 kcal/mol)

C=CCCC1C=CCCC1  0.0
C=CCC1CC=CCCC1  3.0
C=CCC/C=C/CCC=C  21.4
C=CCC/C=C\CCC=C  22.4
C=CCCC(C=C)CC=C  22.9

CSC(C)CBr  0.0
CCC(Br)SC  0.3
CSCC(C)Br  0.4

C[C@]1(N)NCC[C@](O)(CF)O1  0.0
CC(N)(O)NCCC(=O)CF  12.6
CC(N)(O)NC/C=C(\O)CF  17.3

C[C@H]1CC=CC[C@H]1N  0.0
NC1=CCCCCC1  0.5
C=C[C@H]1CC[C@@H](C)N1  10.1
C=CC1CCCCN1  10.4
C=C[C@]1(N)CC[C@H]1C  24.0
C=CCCC(N)C=C  24.4
C=[C-]C([NH3+])CCC=C  94.3